Calculated reactions and barriers (gas phase, no zero-point energy; closed-shell steps only; from a machine-learned potential)

N[C@@H:2]1C(=[CH2:1])[C@H:3]1[OH:4]>>N/[CH:2]=C(/[CH3:1])[CH:3]=[O:4]
broken C2–C3, O4–H5; formed C1–H5
Ea = 23.0 ± 2.1 kcal/mol; ΔE -46.5 ± 0.4 kcal/mol

C=C1[C@H:1](N)[C@H:2]1[OH:3]>>C=C([CH2:1]N)[CH:2]=[O:3]
broken C1–C2, O3–H4; formed C1–H4
Ea = 32.5 ± 2.1 kcal/mol; ΔE -34.1 ± 0.4 kcal/mol

C=C1[C@H:1]([NH2:2])[C@H:3]1O>>C=C([CH:1]=[NH:2])[CH2:3]O
broken C1–C3, N2–H4; formed C3–H4
Ea = 52.5 ± 0.5 kcal/mol; ΔE -30.5 ± 0.4 kcal/mol

F[SiH]1[CH2:1][CH2:2][CH2:3]1>>F[SiH]([CH:1]=[CH2:2])[CH3:3]
broken C1–H4, C2–C3; formed C3–H4
Ea = 76.0 ± 2.0 kcal/mol; ΔE -5.1 ± 0.3 kcal/mol

F[SiH:1]1[CH2:2]C[CH2:3]1>>F/[SiH:1]=[CH:2]\C[CH3:3]
broken Si1–C3, C2–H4; formed C3–H4
Ea = 90.6 ± 0.3 kcal/mol; ΔE +30.4 ± 0.3 kcal/mol